[1,5] shift of a group, calculated (gas phase, electronic energies; closed-shell steps only; from a machine-learned potential)

(barrier; kJ/mol)
C=C/C(=C\C(F)S)NC | CNC(/C=C\F)=C/CS | 202 ± 3
C=C/C=C(/C(C)=O)C(=O)B(O)O | CC(=O)C(=C=O)/C=C\CB(O)O | 124 ± 4
CC1=C=C(F)C(N)=C1C | CC1=C(C)C(N)(F)C#C1 | 267 ± 3
O=C1CN=C=C1Br | N#C/C(Br)=C1\CO1 | 50 ± 9
CO[C@@]12CC1=CC=C[C@@H]2N | CO[C@]12C=CC=C[C@]1(N)C2 | 295 ± 3
C=C/C=C(\C=O)OC(C)=O | CC(=O)C/C=C\C(=O)C=O | 341 ± 9